Calculated start, saddle point and product (gas phase, no zero-point energy; from a machine-learned potential, ±0.6 kcal/mol)

CCC/C(Br)=C(/Br)CC → C=C.C=C(Br)C(Br)CC (loss of ethylene)

Start (Å)
C 1.3 1.4 1.6
C 2.1 0.4 0.8
C 1.4 -0.3 -0.3
C 0.3 -1.2 0.2
Br 1.0 -2.8 1.1
C -1.0 -1.0 0.1
Br -2.3 -2.2 0.8
C -1.6 0.2 -0.5
C -2.2 -0.1 -1.9
H 0.8 2.1 1.0
H 1.8 1.9 2.4
H 0.4 0.8 2.1
H 3.0 1.0 0.4
H 2.6 -0.3 1.5
H 2.1 -0.9 -0.8
H 1.0 0.4 -1.0
H -2.4 0.6 0.2
H -0.9 1.0 -0.6
H -3.0 -0.9 -1.8
H -2.7 0.8 -2.3
H -1.5 -0.5 -2.6

Saddle point (Å), 60.3 kcal/mol above the start
C 0.9 1.1 1.8
C 2.0 0.7 1.0
C 1.5 -0.4 -0.6
C 0.5 -1.2 -0.1
Br 1.0 -2.8 0.8
C -0.7 -0.6 0.4
Br -2.0 -1.6 1.3
C -1.4 0.4 -0.6
C -2.0 -0.2 -1.8
H 0.4 2.1 1.7
H 0.8 0.6 2.8
H -0.2 0.2 1.2
H 2.4 1.5 0.4
H 2.7 0.0 1.4
H 2.4 -0.9 -0.8
H 1.2 0.4 -1.3
H -2.2 1.0 0.0
H -0.7 1.2 -0.9
H -2.7 -1.0 -1.5
H -2.5 0.5 -2.4
H -1.2 -0.7 -2.4

Product (Å), 26.4 kcal/mol from the start
C 1.3 1.7 2.3
C 2.1 1.2 1.4
C 1.1 -1.2 -1.3
C 0.5 -1.4 -0.2
Br 1.3 -2.7 1.0
C -0.7 -0.7 0.4
Br -2.1 -2.1 0.8
C -1.3 0.4 -0.5
C -2.0 -0.0 -1.8
H 0.8 2.7 2.2
H 1.0 1.1 3.2
H -0.5 -0.3 1.4
H 2.4 1.8 0.6
H 2.6 0.3 1.5
H 2.0 -1.7 -1.6
H 0.7 -0.4 -2.0
H -2.0 0.9 0.1
H -0.5 1.1 -0.7
H -2.9 -0.6 -1.5
H -2.3 0.8 -2.3
H -1.4 -0.7 -2.4

Bond lengths, start to saddle to product (Å; atoms in order): C1–H12 1.09, 1.50, 2.83; C2–C3 1.53, 2.02, 3.77; C6–H12 3.04, 1.26, 1.09


CC1=C(Cl)[C@H]2CO[C@H](NN2)O1 → C/C(O)=C(\Cl)C1COC=NN1

Start (Å)
C 2.4 0.2 -1.2
C 1.1 0.2 -0.5
C -0.1 0.6 -1.1
Cl -0.3 1.0 -2.7
C -1.4 0.6 -0.2
C -1.8 -0.9 -0.0
O -0.7 -1.6 0.5
C 0.1 -0.8 1.4
N -0.8 0.2 2.0
N -1.2 1.2 1.1
O 1.2 -0.2 0.8
H 3.1 0.7 -0.7
H 2.3 0.6 -2.2
H 2.7 -0.9 -1.3
H -2.1 1.1 -0.8
H -2.6 -0.9 0.7
H -2.0 -1.4 -0.9
H 0.5 -1.4 2.2
H -0.4 0.6 2.8
H -0.4 1.8 1.0

Saddle point (Å), 28.2 kcal/mol above the start
C 2.5 0.5 -1.4
C 1.3 0.5 -0.5
C 0.0 0.6 -1.0
Cl -0.3 0.7 -2.7
C -1.3 0.5 -0.2
C -1.8 -0.9 -0.1
O -1.0 -1.8 0.7
C -0.5 -1.2 1.7
N -0.7 -0.0 2.0
N -1.2 1.0 1.2
O 1.5 0.3 0.8
H 3.2 1.1 -0.8
H 2.3 1.0 -2.3
H 2.9 -0.5 -1.5
H -2.0 1.1 -0.7
H -2.8 -1.0 0.3
H -1.9 -1.4 -1.1
H 0.1 -1.9 2.4
H -0.1 0.4 2.8
H -0.5 1.7 1.2

Product (Å), -7.3 kcal/mol from the start
C 2.5 0.9 -1.2
C 1.3 0.7 -0.3
C 0.1 0.5 -0.8
Cl -0.2 0.3 -2.5
C -1.3 0.4 -0.1
C -2.0 -1.0 -0.2
O -1.3 -2.0 0.6
C -0.7 -1.5 1.7
N -0.6 -0.3 2.1
N -1.3 0.7 1.3
O 1.6 0.8 1.0
H 3.2 1.5 -0.7
H 2.3 1.3 -2.2
H 3.0 -0.1 -1.3
H -1.9 1.1 -0.6
H -3.0 -0.9 0.1
H -1.9 -1.4 -1.2
H -0.2 -2.2 2.3
H 1.0 0.4 1.5
H -0.9 1.6 1.5

Bond lengths, start to saddle to product (Å; atoms in order): C8–O11 1.45, 2.64, 3.32; N9–H19 1.01, 1.01, 1.82; O11–H19 2.73, 2.58, 0.97


CC(=[OH+])/C(C)=N\O → CC#N.CC#[O+].O

Start (Å)
C -0.5 -0.0 0.4
C -1.2 1.2 0.2
N -0.9 -0.8 1.4
O -0.2 -2.0 1.6
C 0.7 -0.3 -0.4
C 1.2 0.6 -1.4
O 1.4 -1.4 -0.2
H -2.1 1.3 0.8
H -0.6 2.1 0.4
H -1.6 1.3 -0.9
H 1.0 -2.0 0.5
H -0.7 -2.4 2.3
H 2.1 0.2 -1.8
H 1.3 1.6 -1.0
H 0.4 0.6 -2.2

Saddle point (Å), 23.4 kcal/mol above the start
C -0.3 0.2 0.6
C -0.7 1.7 0.8
N -1.0 -0.6 1.2
O -0.1 -2.3 0.6
C 0.9 -0.1 -0.3
C 0.6 0.1 -1.8
O 1.9 -0.4 0.2
H -1.4 1.9 1.5
H 0.2 2.2 1.1
H -1.0 2.1 -0.2
H 0.6 -2.5 1.3
H -0.9 -2.9 0.9
H 1.4 -0.3 -2.4
H 0.6 1.2 -2.0
H -0.3 -0.3 -2.0

Product (Å), -38.3 kcal/mol from the start
C -0.8 2.1 0.7
C -1.4 3.3 1.3
N -0.4 1.1 0.3
O 1.1 -3.5 -0.2
C 1.2 -0.8 -0.3
C 0.4 -1.0 -1.5
O 1.8 -0.8 0.5
H -2.1 3.1 2.0
H -0.6 3.9 1.7
H -1.8 3.9 0.5
H 1.9 -3.9 0.1
H 0.5 -4.2 -0.3
H 0.8 -1.8 -2.1
H 0.5 -0.1 -2.1
H -0.6 -1.2 -1.2

Bond lengths, start to saddle to product (Å; atoms in order): C1–C5 1.47, 1.63, 3.66; N3–O4 1.37, 2.00, 4.83; O7–H11 0.99, 2.71, 3.19; O4–H11 1.62, 0.97, 0.96